Isomers, calculated energies in eV (gas phase, electronic energies; best shapes found)

isomer,energy
CN(C)C(O)CS(C)(=O)=O,0.00
CN(C)C(O)C=S(C)(=O)O,2.00 ± 0.03
CN1CS(C)(=O)(O)CC1O,2.43 ± 0.03

isomer,energy
C=C1CCC(O)O1,0.00
OC1CCC=CO1,0.06 ± 0.01
C#CCCC(O)O,1.15 ± 0.01